Partners for CP(C)c1ccccc1: lowest computed barriers found (electronic energies, gas phase; relative to separate molecules; machine-learned potential, ±0.8 kcal/mol)

barrier and reaction energy in kcal/mol
borane → B[C@@H]1C=CC=C[C@H]1P(C)C   11.6   -0.1
nitrone → CN1C[C@@H]2C=C(P(C)C)C=C[C@@H]2O1   25.8   1.2
hydrazoic acid → CP(C)C1=CC=C[C@@H]2N=NN[C@H]12   36.6   7.0
hydrogen bromide → CP(C)C1(Br)C=CCC=C1   37.1   12.3
hydroxyborane → CP(C)C1(BO)C=CC=CC1   42.5   1.1